Computed reactions, easiest found (electronic energies, gas phase; reactants and products apart; closed-shell steps only; machine-learned potential)

**CS/C(C)=C/S.O=C(Cl)C1NN1**
- CS[C@@](C)(C=S)[C@@](O)(Cl)C1NN1: ΔE = -0.51 ± 0.04 eV, activation energy 1.23 ± 0.04 eV  (addition)

**C1=CNCC2SB2C=1**
- C1=[S+][B-]2=CC2=CNC1: ΔE = 1.36 ± 0.09 eV, activation energy 1.73 ± 0.09 eV  ([1,5] shift of a group)
- S=C1C[NH+]=CC2=C[BH-]12: ΔE = 0.66 ± 0.02 eV, activation energy 2.80 ± 0.02 eV
- C#C/C=N\CC[B-]#[S+]: ΔE = -0.64 ± 0.02 eV, activation energy 2.82 ± 0.04 eV
- S=C1CNCC2=CB12: ΔE = 0.90 ± 0.02 eV, activation energy 2.84 ± 0.03 eV
- C1=C2CN2CC2SB12: ΔE = 0.27 ± 0.02 eV, activation energy 2.91 ± 0.03 eV
- C1=C[B-]23SC2C[N+]3=C1: ΔE = -1.31 ± 0.02 eV, activation energy 3.07 ± 0.02 eV
- C=C1SB1/C=C/C=N: ΔE = -0.73 ± 0.02 eV, activation energy 4.27 ± 0.03 eV

**C=C1CC(=O)C1=C=S**
- O=C1CC2=C1C(=S)C2: ΔE = 1.49 ± 0.02 eV, activation energy 2.44 ± 0.03 eV  (ring closure (ring of 4))
- C=C(C#C[S-])CC#[O+]: ΔE = 2.04 ± 0.09 eV, activation energy 2.46 ± 0.02 eV  (ring opening)
- C=C=C.O=C=C=C=S: ΔE = 1.11 ± 0.03 eV, activation energy 2.89 ± 0.03 eV  (retro-[2+2] cycloaddition)
- C=C(C=C=O)C=C=S: ΔE = 0.07 ± 0.02 eV, activation energy 3.33 ± 0.03 eV
- CC(=C=C=S)C=C=O: ΔE = 0.22 ± 0.03 eV, activation energy 3.69 ± 0.03 eV